Calculated reaction path (electronic energies, gas phase; ±2 kJ/mol)

Cn1[c-][n+](C)cc1F → Cc1nc(F)cn1C ([1,2] shift of a group)

Reactant (Å):
C 0.08 0.55 -0.81
N -0.71 0.73 0.29
C -1.63 1.84 0.46
C -0.52 -0.26 1.21
C 0.40 -1.12 0.73
N 0.74 -0.59 -0.51
C 1.71 -1.20 -1.39
F -1.19 -0.27 2.35
H -1.36 2.43 1.34
H -1.54 2.45 -0.43
H -2.65 1.48 0.57
H 0.82 -2.02 1.15
H 1.77 -0.57 -2.27
H 1.39 -2.20 -1.69
H 2.68 -1.26 -0.91

Transition state (Å), 238 kJ/mol above it:
C -0.46 0.36 -0.86
N -1.59 0.21 -0.05
C -0.84 1.89 0.24
C -1.31 -0.77 0.86
C -0.08 -1.29 0.65
N 0.45 -0.55 -0.39
C 1.76 -0.75 -0.96
F -2.20 -1.12 1.78
H 0.22 2.09 0.31
H -1.35 2.52 -0.47
H -1.30 1.91 1.23
H 0.42 -2.13 1.10
H 1.91 0.03 -1.69
H 1.83 -1.72 -1.45
H 2.53 -0.68 -0.19

Product (Å), at -155 kJ/mol:
C -0.64 0.50 -0.05
N -1.82 0.10 0.42
C -0.42 1.86 -0.63
C -1.59 -1.15 0.86
C -0.30 -1.55 0.69
N 0.30 -0.46 0.09
C 1.71 -0.41 -0.25
F -2.58 -1.86 1.40
H 0.59 1.98 -1.02
H -1.12 2.03 -1.43
H -0.58 2.62 0.13
H 0.22 -2.46 0.91
H 1.90 0.43 -0.90
H 1.99 -1.32 -0.77
H 2.32 -0.32 0.65

Bond lengths, start to saddle to product (Å; atoms in order): N2-C3 1.45, 1.86, 2.48; C1-C3 2.49, 1.93, 1.49